Isomers by computed energy, eV (electronic energies, gas phase; best shapes found)

| isomer | energy |
|---|---|
| C=C1CSC(=O)C1C | 0.00 |
| C=C1CSC(O)=C1C | 0.57 ± 0.02 |
| C=C1COC(=S)C1C | 0.73 ± 0.02 |
| C=C(C=S)C(C)C=O | 1.17 ± 0.02 |
| C#CCS/C(O)=C\C | 2.35 ± 0.02 |
| C=C1[CH-][S+]=C(O)C1C | 2.41 ± 0.09 |

---

| isomer | energy |
|---|---|
| N=CCCC(=O)F | 0.00 |
| C=CNCC(=O)F | 0.46 ± 0.02 |
| C=CNOC(=C)F | 3.11 ± 0.02 |

---

| isomer | energy |
|---|---|
| C=C(C)CC(=O)Cl | 0.00 |
| CC1(C(=O)Cl)CC1 | 0.16 ± 0.02 |
| C[C@@]12CO[C@]1(Cl)C2 | 1.88 ± 0.02 |

---

| isomer | energy |
|---|---|
| C=C1P[C@@H](C)[C@H](S)S1 | 0.00 |
| C/C=C/SSC(C)=P | 0.55 ± 0.02 |
| CC(=S)PC(C)C=S | 0.55 ± 0.02 |
| CC(=S)P/C(C)=C\S | 0.58 ± 0.02 |
| CC(=S)P1[C@H](C)[C@@H]1S | 0.60 ± 0.02 |
| C/C(S)=P\C(C)C=S | 0.67 ± 0.02 |